Easiest reactions found, calculated (gas phase, no zero-point energy; reactants and products apart; closed-shell steps only)

**N/C(C#CS)=C/NO[SiH3]**
* N=CC(N)=C=C=S.O[SiH3], ΔE = -37.9 ± 0.6 kcal/mol, activation energy 21.0 ± 0.6 kcal/mol


**C#C/C=C(/Br)OCCl**
* O=C(Br)C=C=CCCl, ΔE = -30.7 ± 0.6 kcal/mol, activation energy 50.3 ± 2.1 kcal/mol  ([1,5] shift of a group)
* C=C1C=C(Br)OC1Cl, ΔE = -35.6 ± 0.6 kcal/mol, activation energy 57.9 ± 0.6 kcal/mol


**CCC(C)P1CCB1C**
* CBCC/P=C(/C)CC, ΔE = 11.7 ± 0.6 kcal/mol, activation energy 22.0 ± 0.7 kcal/mol
* CC[C@@H](C)P[C@@H]1CB1C, ΔE = 18.0 ± 0.6 kcal/mol, activation energy 47.8 ± 0.6 kcal/mol
* C=BP(CC)C(C)CC, ΔE = 21.4 ± 0.6 kcal/mol, activation energy 59.8 ± 0.6 kcal/mol


**CCN1CNOC(=O)O1**
* C/C=N/CNOC(=O)O, ΔE = -37.6 ± 0.6 kcal/mol, activation energy 41.9 ± 0.6 kcal/mol
* C/C=N\CNOC(=O)O, ΔE = -35.5 ± 0.6 kcal/mol, activation energy 46.0 ± 0.6 kcal/mol
* CCN(C=N)OC(=O)O, ΔE = -42.7 ± 0.6 kcal/mol, activation energy 56.8 ± 0.6 kcal/mol
* CC/N=C/NOC(=O)O, ΔE = -40.2 ± 0.6 kcal/mol, activation energy 59.9 ± 0.7 kcal/mol


**CON=C=S.F[SiH]1CC1**
* CON1C(=S)CC[SiH]1F, ΔE = -78.4 ± 0.6 kcal/mol, activation energy 7.7 ± 0.6 kcal/mol
* CON(C=S)[Si]1(F)CC1, ΔE = -40.4 ± 0.6 kcal/mol, activation energy 18.5 ± 0.6 kcal/mol  (addition)


**CO[C@@]1(F)[C@@H]2C(=O)N21**
* CO/C(F)=C\N=C=O, ΔE = -40.3 ± 0.6 kcal/mol, activation energy 18.9 ± 0.6 kcal/mol
* COC1(F)NC1=C=O, ΔE = 7.6 ± 0.6 kcal/mol, activation energy 60.7 ± 0.6 kcal/mol


**Oc1cccc2ccccc12**
* O=C1C=CC=C2C=CC=CC12, ΔE = 37.4 ± 0.4 kcal/mol, activation energy 83.2 ± 0.5 kcal/mol  (hydrogen shift)


**Sc1cccc2ccccc12**
* S=C1CC=Cc2ccccc21, ΔE = 16.0 ± 0.8 kcal/mol, activation energy 61.3 ± 0.8 kcal/mol  ([1,3] hydrogen shift)


**C/C=C(S)/C(C)=C\O**
* CC/C(S)=C(/C)C=O, ΔE = -7.8 ± 0.6 kcal/mol, activation energy 23.6 ± 0.6 kcal/mol  ([1,5] hydrogen shift)


**C=CCO[C@@H]1N[C@@H]1N(C)N=C**
* C=CCO.C=NN(C)C1C=N1, ΔE = 21.8 ± 0.8 kcal/mol, activation energy 60.3 ± 0.8 kcal/mol


**C=CC(C)(CN)C(=C)C(=C)F**
* C=C=C(F)CC/C=C(/C)CN, ΔE = 12.2 ± 0.8 kcal/mol, activation energy 52.6 ± 0.8 kcal/mol  ([3,3] sigmatropic shift)


**C1=CPCCC1.CNCB(C)N**
* CB(N)CN(C)C1CCCCP1, ΔE = -14.8 ± 0.8 kcal/mol, activation energy 54.6 ± 0.9 kcal/mol  (addition)
* CNCB(C)NC1CCCPC1, ΔE = -12.0 ± 0.8 kcal/mol, activation energy 76.6 ± 0.8 kcal/mol  (addition)